Calculated start, saddle point and product (gas phase, electronic energies; from a machine-learned potential, ±2 kJ/mol)

CCC(C)(CC)C(O)F → CCC(C)(C=O)CC.F (loss of hydrogen fluoride)

24
reactant, positions in Å
C 1.599 1.799 0.467
C 1.058 1.007 -0.719
C 0.018 -0.095 -0.431
C -0.616 -0.490 -1.767
C -1.051 0.415 0.546
C -2.210 -0.537 0.821
C 0.671 -1.350 0.134
O 1.251 -1.105 1.364
F 1.657 -1.800 -0.741
H 2.055 1.152 1.210
H 2.353 2.504 0.119
H 0.815 2.377 0.953
H 1.886 0.552 -1.264
H 0.584 1.704 -1.415
H 0.154 -0.702 -2.507
H -1.233 0.329 -2.139
H -1.246 -1.374 -1.676
H -0.572 0.669 1.490
H -1.444 1.347 0.133
H -1.870 -1.466 1.279
H -2.759 -0.788 -0.084
H -2.913 -0.078 1.516
H -0.046 -2.172 0.192
H 1.555 -1.939 1.727

24
transition state, 181 kJ/mol above the reactant
C 1.581 1.754 0.587
C 1.059 0.977 -0.615
C -0.025 -0.088 -0.372
C -0.580 -0.535 -1.723
C -1.146 0.472 0.537
C -2.339 -0.448 0.772
C 0.499 -1.294 0.339
O 1.281 -1.223 1.361
F 1.984 -1.952 -0.579
H 2.012 1.095 1.335
H 2.354 2.449 0.258
H 0.798 2.344 1.061
H 1.889 0.485 -1.125
H 0.630 1.683 -1.332
H 0.237 -0.825 -2.383
H -1.128 0.285 -2.187
H -1.255 -1.385 -1.631
H -0.709 0.746 1.497
H -1.485 1.399 0.066
H -2.050 -1.369 1.279
H -2.838 -0.716 -0.158
H -3.070 0.051 1.406
H -0.050 -2.224 0.174
H 2.048 -1.727 0.638

24
product, 3 kJ/mol relative to the reactant
C 1.418 1.958 0.535
C 0.849 1.274 -0.703
C -0.065 0.078 -0.426
C -0.645 -0.424 -1.757
C -1.191 0.451 0.559
C -2.345 -0.539 0.673
C 0.720 -1.077 0.134
O 1.931 -1.170 0.094
F 2.482 -3.465 1.189
H 1.967 1.254 1.158
H 2.109 2.747 0.242
H 0.636 2.414 1.140
H 1.670 0.934 -1.334
H 0.275 1.995 -1.290
H 0.154 -0.558 -2.486
H -1.349 0.311 -2.148
H -1.170 -1.373 -1.650
H -0.757 0.613 1.548
H -1.586 1.420 0.240
H -2.013 -1.531 0.979
H -2.881 -0.642 -0.268
H -3.056 -0.193 1.420
H 0.135 -1.899 0.577
H 2.410 -2.626 0.775

Bond lengths, start to saddle to product (Å; atoms in order): C7-F9 1.39, 1.87, 3.15; O8-H24 0.96, 1.17, 1.68; F9-H24 2.47, 1.24, 0.94


N/N=C(\O)OCCO → NNC1(O)OCCO1

16
reactant, positions in Å
N -1.922 1.104 -1.345
N -0.977 0.479 -0.444
C -0.431 -0.525 -1.038
O -0.686 -0.904 -2.277
O 0.466 -1.302 -0.468
C 0.716 -1.140 0.944
C 1.526 0.092 1.305
O 0.747 1.220 1.623
H -2.804 1.140 -0.848
H -1.624 2.068 -1.443
H -1.357 -0.252 -2.568
H -0.235 -1.138 1.478
H 1.273 -2.040 1.190
H 2.112 -0.144 2.193
H 2.229 0.295 0.489
H 0.026 1.234 0.973

16
transition state, 166 kJ/mol above the reactant
N -2.002 1.150 -0.916
N -1.354 0.145 -0.132
C -0.380 -0.446 -0.895
O -0.439 -0.341 -2.182
O 0.410 -1.364 -0.461
C 0.877 -1.226 0.911
C 1.621 0.112 0.967
O 0.836 1.073 0.400
H -2.971 1.176 -0.634
H -1.571 2.044 -0.695
H -1.149 0.330 -2.324
H 0.011 -1.242 1.571
H 1.492 -2.106 1.075
H 1.855 0.287 2.031
H 2.584 -0.012 0.444
H -0.757 0.607 0.604

16
product, 3 kJ/mol relative to the reactant
N -1.993 1.308 -1.002
N -1.733 0.133 -0.238
C -0.345 -0.201 -0.357
O 0.023 -0.283 -1.679
O -0.113 -1.415 0.271
C 1.125 -1.335 0.980
C 1.646 0.056 0.636
O 0.447 0.752 0.335
H -2.968 1.303 -1.258
H -1.791 2.147 -0.471
H -0.452 0.438 -2.113
H 0.921 -1.444 2.044
H 1.783 -2.133 0.646
H 2.142 0.555 1.463
H 2.300 0.035 -0.237
H -1.932 0.270 0.746

Bond lengths, start to saddle to product (Å; atoms in order): O8-H16 0.97, 1.67, 2.46; N2-H16 1.89, 1.05, 1.01; C3-O8 3.39, 2.34, 1.42


C=CCC(=C)C(=C=O)COC → C=CCC1=C(COC)C(=O)C1 (ring closure (ring of 4))

23
reactant, positions in Å
C 0.798 1.012 -2.513
C 1.618 0.549 -1.572
C 1.367 0.611 -0.089
C -0.048 0.939 0.305
C -0.342 2.103 0.902
C -1.083 -0.059 -0.039
C -2.315 0.370 -0.255
O -3.391 0.743 -0.477
C -0.851 -1.546 -0.182
O -1.017 -2.288 1.010
C -0.020 -2.020 1.970
H 1.065 0.950 -3.558
H -0.151 1.466 -2.266
H 2.563 0.107 -1.867
H 2.030 1.355 0.355
H 1.661 -0.345 0.353
H 0.427 2.841 1.077
H -1.347 2.341 1.223
H -1.565 -1.970 -0.884
H 0.152 -1.705 -0.591
H -0.016 -0.968 2.264
H 0.972 -2.289 1.591
H -0.243 -2.631 2.839

23
transition state, 108 kJ/mol above the reactant
C 0.914 0.953 -2.513
C 1.780 0.693 -1.537
C 1.476 0.665 -0.060
C 0.032 0.833 0.292
C -0.595 2.015 0.749
C -0.980 -0.093 0.004
C -2.014 0.820 -0.188
O -2.997 1.161 -0.735
C -1.006 -1.578 -0.122
O -1.224 -2.265 1.098
C -0.132 -2.156 1.980
H 1.236 0.966 -3.544
H -0.129 1.163 -2.316
H 2.816 0.497 -1.790
H 2.064 1.438 0.439
H 1.822 -0.290 0.347
H -0.165 2.990 0.540
H -1.211 1.956 1.634
H -1.817 -1.881 -0.780
H -0.059 -1.904 -0.572
H 0.040 -1.120 2.287
H 0.783 -2.547 1.523
H -0.372 -2.749 2.858

23
product, -11 kJ/mol relative to the reactant
C 1.393 1.272 -2.429
C 2.094 0.979 -1.336
C 1.514 0.496 -0.032
C 0.044 0.677 0.067
C -0.785 1.946 0.228
C -1.005 -0.178 0.021
C -1.973 0.947 0.156
O -3.165 1.067 0.165
C -1.146 -1.655 -0.122
O -1.473 -2.295 1.095
C -0.400 -2.292 2.008
H 1.886 1.600 -3.331
H 0.314 1.187 -2.454
H 3.173 1.072 -1.357
H 1.991 1.043 0.786
H 1.770 -0.558 0.107
H -0.736 2.663 -0.590
H -0.680 2.466 1.182
H -1.962 -1.882 -0.807
H -0.221 -2.077 -0.535
H -0.122 -1.278 2.309
H 0.480 -2.786 1.580
H -0.727 -2.844 2.884

Changing bonds at start, saddle and product (Å; atoms numbered as listed): C5-C7 2.87, 2.08, 1.55